Calculated reaction energies (gas phase, electronic energies; relative to separate molecules; ±3 kJ/mol)

reactant: C[BH:3]C.S=C=NC[C:1]#[N:2]
product: C[B:3](C)[N:2]=[CH:1]CN=C=S
bonds: broken B3-H4; formed C1-H4, N2-B3
reaction energy: -178 kJ/mol

reactant: C[BH:3]C.N#CCN=[C:1]=[S:2]
product: C[B:3](C)/[C:1](=N/CC#N)[SH:2]
bonds: broken B3-H4; formed C1-B3, S2-H4
reaction energy: -77 kJ/mol

reactant: C[BH:3]C.NCCN=[C:1]=[S:2]
product: C[B:3](C)[S:2]/[CH:1]=N/CCN
bonds: broken B3-H4; formed C1-H4, S2-B3
reaction energy: -127 kJ/mol